Loss of ammonia, calculated reaction energy (electronic energies, gas phase; products apart; closed-shell steps only; ±0.7 kcal/mol)

(reaction energy; kcal/mol)
CC(C(N)N)C(C)(C)CO | CC(C=N)C(C)(C)CO.N | 14.6
C=C(F)C1=CCNC1N | C=C(F)C1=CCN=C1.N | 5.8
CCO[C@H](O)O[C@H](C)[C@H](N)O | CCOC(O)O/C(C)=C/O.N | 22.0
C=C(C)C#CC(N)(N)O | C=C(C)C#CC(N)=O.N | -5.2
CC(C(N)N)C(C)(C)CO | C/C(=C\N)C(C)(C)CO.N | 13.1
NCC1=C[C@H](N)[C@@](S)(Cl)C1 | C=C1C=C(N)C(S)(Cl)C1.N | 4.1
CNC(N)(P)CN | C/N=C(\P)CN.N | 9.3
COC(N)CP(C)N | COC(N)/C=P/C.N | 31.6
C=CCC(C)(C)N | C=CCC(=C)C.N | 16.9
C[C@H](N)N[C@@](C)(C#N)OP | C/C=N/C(C)(C#N)OP.N | 12.4
C=C(N)C(C)(N)OC | C=C(N)C(=C)OC.N | 16.4
C[C@H]1C[C@](C)(/C=N/N)C1=S | C[C@H]1C[C@](C)(C#N)C1=S.N | -17.2